Computed barriers and reaction energies (gas phase, no zero-point energy; products apart; from a machine-learned potential, ±0.6 kcal/mol)

OC/C(C=[S:2])=C(\Cl)[CH3:1]>>OC/C(=C/[SH:2])C(Cl)=[CH2:1]
broken C1-H3; formed S2-H3
barrier 27.8 kcal/mol; ΔE 4.8 kcal/mol

OC/C(C=[S:3])=[C:2](\Cl)[CH3:1]>>OCC1=C[S:3][CH2:1][CH:2]1Cl
broken C1-H4; formed C1-S3, C2-H4
barrier 61.7 kcal/mol; ΔE -15.4 kcal/mol

C/C(Cl)=[C:1](\C=S)[CH2:2][OH:3]>>C/C(Cl)=[CH:1]\C=S.[CH2:2]=[O:3]
broken C1-C2, O3-H4; formed C1-H4
barrier 92.1 kcal/mol; ΔE 18.0 kcal/mol